Isomers by computed energy, kJ/mol (electronic energies, gas phase; best shapes found; ±2 kJ/mol)

isomer,energy
CC(C)(CN)C(N)=O,0
C=C(CN)C(C)(N)O,122
C[C@](N)(O)[C@H]1C[C@H]1N,130
C=C(CN)C([CH2-])([NH3+])O,408